Computed activation energies (electronic energies, gas phase; relative to separate molecules; closed-shell steps only; machine-learned potential)

reaction, barrier (kJ/mol)
CCC1=NC[C@H](C)[C@@H]1C -> C.CCC1=CC(C)C=N1 | 335 ± 3
CCC1=NC[C@H](C)[C@@H]1C -> C=N/C(CC)=C(/C)CC | 406 ± 3
CSC1(Cl)ON1C -> CSC(=O)N(C)Cl | 140 ± 9
CSC1(Cl)ON1C -> C/N=C(\OCl)SC | 160 ± 9
CSC1(Cl)ON1C -> C=NC(O)(Cl)SC | 195 ± 9
CSC1(Cl)ON1C -> CON(C)C(=S)Cl | 319 ± 2
OC1=CS1 -> [OH+]=C=C[S-] | 64 ± 2
OC1=CS1 -> OC=C=S | 147 ± 1
CCC(ON)OCS -> C=S.CCC(O)ON | 176 ± 2
C=N/C=C(/C)CF -> C/N=C\C(C)=C\F | 157 ± 2
C=N/C=C(/C)CF -> C/N=C\C(C)=C/F | 168 ± 2
C=N/C=C(/C)CF -> C=C(C)/C=N\CF | 194 ± 2
C=N/C=C(/C)CF -> C[C@H]1C=NC[C@H]1F | 326 ± 2
C=N/C=C(/C)CF -> C=C(/C=N/C)CF | 365 ± 2
BSC1(CC)CC=COO1 -> BSC(=O)CC.C=CC=O | 47 ± 3
OC/C(Br)=C(/F)Cl -> F[C@H](Cl)[C@@]1(Br)CO1 | 333 ± 2
OC/C(Br)=C(/F)Cl -> C=O.F/C(Cl)=C/Br | 333 ± 9
OC/C(Br)=C(/F)Cl -> C=O.F/C(Cl)=C\Br | 370 ± 2
CC1=C(C)N(N)PC1Cl -> Cc1cpn(N)c1C.Cl | 70 ± 3
CC1=C(C)N(N)PC1Cl -> CC1=C(C)C(Cl)=[PH]=N1.N | 223 ± 9
CC1=C(C)N(N)PC1Cl -> CC1=[N+]([NH-])P[C@H](Cl)[C@@H]1C | 303 ± 3
CB1SC1N=O.CCCC(=O)F -> CCCC(O)(F)O/N=C1/SB1C | 162 ± 4
CN(N)C(C)(F)N(C)CN -> C=N.CNC(C)(F)N(C)N | 251 ± 3
CN(N)C(C)(F)N(C)CN -> C=C(F)N(C)N.CNCN | 307 ± 3
CN(N)C(C)(F)N(C)CN -> CN=N.C[C-](F)[NH+](C)CN | 323 ± 3
C1=CNCC1.C=C1C2=NC12Cl -> Cl[C@]12C3=C1N2[C@H]1NCC[C@H]1C3 | 99 ± 4
C1=CNCC1.C=C1C2=NC12Cl -> C1=CCN=C1.CC1=C2NC12Cl | 119 ± 4
C1=CNCC1.C=C1C2=NC12Cl -> C[C@]1([C@@H]2C=NCC2)C2=N[C@]21Cl | 119 ± 3
C=C=NCS.CC1=NC(=O)S1 -> C=C(/N=C/S)N1C(=O)SC1C | 105 ± 3
C=C=NCS.CC1=NC(=O)S1 -> C=C=NCSC1(O)N=C(C)S1 | 170 ± 3
C=C=NCS.CC1=NC(=O)S1 -> C=C(/N=C/S)OC1N=C(C)S1 | 173 ± 3